Calculated reactions, lowest barriers found (gas phase, no zero-point energy; products apart; closed-shell steps only; from a machine-learned potential)

CN1COC(=C=O)N(C[SiH3])C1

| product | barrier (kcal/mol) | reaction energy (kcal/mol) | kind |
|---|---|---|---|
| CN1COC(C#[O+])N(C[SiH2-])C1 | 42 ± 2 | 40 ± 2 | [1,4] hydrogen shift |
| CN1CC(=O)C(=O)N(C[SiH3])C1 | 43 ± 1 | -47 ± 1 | [1,3] shift of a group |

---

CC[C@H]1C[SiH2][C@@H]1C

| product | barrier (kcal/mol) | reaction energy (kcal/mol) | kind |
|---|---|---|---|
| C/C=C/C[SiH2]CC | 96 ± 1 | -3 ± 1 |  |
| C/C=C\C[SiH2]CC | 97 ± 1 | -2 ± 1 |  |

---

NC1CC(=O)ON1

| product | barrier (kcal/mol) | reaction energy (kcal/mol) | kind |
|---|---|---|---|
| N.O=C1CC=NO1 | 54 ± 1 | 6 ± 1 | loss of ammonia |
| N.O=c1cc[nH]o1 | 57 ± 1 | 10 ± 1 | loss of ammonia |
| N=CCC(=O)ON | 59 ± 1 | 11 ± 1 |  |
| O=C1CC(NO)N1 | 70 ± 1 | 14 ± 1 |  |
| NC(C=C=O)NO | 79 ± 1 | 31 ± 1 |  |
| NC1C=C(O)ON1 | 82 ± 1 | 24 ± 1 | [1,3] hydrogen shift |

---

N#CC1CC=N[C]O1

| product | barrier (kcal/mol) | reaction energy (kcal/mol) | kind |
|---|---|---|---|
| N#CC=O.[C-]#[N+]C=C | 30 ± 1 | -10 ± 1 | retro-[4+2] cycloaddition |
| N#C[C@]12CC=N[C@H]1O2 | 32 ± 1 | -39 ± 1 |  |
| N#CC1C=CN=CO1 | 43 ± 1 | -49 ± 1 | [1,4] hydrogen shift |
| N#CC1C[C]N[C]O1 | 78 ± 1 | 27 ± 1 | [1,2] hydrogen shift |

---

C=C=C(/N=N\C=N)ON

| product | barrier (kcal/mol) | reaction energy (kcal/mol) | kind |
|---|---|---|---|
| C=C1NC=NN=C1ON | 12 ± 1 | -63 ± 1 | ring closure (ring of 6) |
| C=C/C(=N\N=C=N)ON | 20 ± 1 | -42 ± 1 | [1,5] hydrogen shift |
| C=C1N2N=CNC12ON | 29 ± 2 | -22 ± 1 |  |
| NOC1=C2CNC=NN21 | 34 ± 1 | 12 ± 1 |  |

---

CCC(Cl)(NC)OC#CCl

| product | barrier (kcal/mol) | reaction energy (kcal/mol) | kind |
|---|---|---|---|
| CC/C(Cl)=N/C.O=C=CCl | 12 ± 1 | -21 ± 1 |  |
| CC/C(=N/C)OC#CCl.Cl | 20 ± 1 | 14 ± 1 | loss of hydrogen chloride |